Calculated reactions, lowest barriers found (electronic energies, gas phase; products apart; machine-learned potential, ±2 kJ/mol)

Reactions of CC(=O)NC1C=CC1
1. C=C/C=C/NC(C)=O; activation energy 111 kJ/mol; ΔE -61 kJ/mol
2. C/C(O)=N\C1C=CC1; activation energy 189 kJ/mol; ΔE 56 kJ/mol
3. C[C@@]1(O)N[C@@H]2C=C[C@@H]21; activation energy 295 kJ/mol; ΔE 124 kJ/mol
4. C=C1N[C@H]2C[C@H](C2)O1; activation energy 308 kJ/mol; ΔE 69 kJ/mol
5. C1=CC=C1.CC(=N)O; activation energy 330 kJ/mol; ΔE 279 kJ/mol